Isomers, calculated energies in kJ/mol (gas phase, electronic energies; best shapes found; from a machine-learned potential, ±2 kJ/mol)

CC(C)(C)CC=S < C=C(C)CC(C)S < CC1(C)CCC1S < CC1(C)CC(S)C1
0, 1, 12, 15